Calculated start, saddle point and product (gas phase, electronic energies; from a machine-learned potential, ±0.02 eV)

CCC1SCNC1=O → CCC1SCN=C1O ([1,3] hydrogen shift)

Start (Å)
C 2.07 0.59 1.05
C 0.55 0.63 1.08
C -0.10 -0.62 0.48
S -1.89 -0.71 0.75
C -2.24 -0.06 -0.91
N -1.06 -0.38 -1.68
C 0.09 -0.67 -1.03
O 1.15 -0.89 -1.58
H 2.48 1.51 1.48
H 2.44 -0.25 1.64
H 2.44 0.49 0.04
H 0.17 1.51 0.55
H 0.19 0.72 2.11
H 0.35 -1.52 0.91
H -2.43 1.01 -0.88
H -3.12 -0.57 -1.30
H -1.04 -0.27 -2.68

Saddle point (Å), 2.08 eV above the start
C 2.11 0.48 1.04
C 0.60 0.63 1.16
C -0.16 -0.53 0.51
S -1.97 -0.47 0.80
C -2.38 -0.10 -0.96
N -1.15 -0.26 -1.68
C -0.07 -0.49 -0.98
O 0.93 -0.59 -1.78
H 2.61 1.33 1.51
H 2.45 -0.43 1.53
H 2.41 0.44 -0.00
H 0.26 1.56 0.71
H 0.30 0.66 2.21
H 0.23 -1.48 0.87
H -2.76 0.92 -1.05
H -3.14 -0.80 -1.29
H -0.17 -0.36 -2.55

Product (Å), +0.37 eV from the start
C 2.08 0.50 0.99
C 0.57 0.64 1.10
C -0.22 -0.51 0.46
S -1.98 -0.49 0.90
C -2.47 -0.09 -0.83
N -1.32 -0.22 -1.69
C -0.26 -0.45 -1.05
O 0.92 -0.62 -1.67
H 2.57 1.33 1.49
H 2.41 -0.43 1.47
H 2.41 0.47 -0.04
H 0.23 1.58 0.65
H 0.28 0.69 2.15
H 0.22 -1.46 0.77
H -2.87 0.92 -0.89
H -3.25 -0.79 -1.14
H 0.74 -0.55 -2.61

Changing bonds at start, saddle and product (Å; atoms numbered as listed): N6–H17 1.01, 1.32, 2.29; O8–H17 2.53, 1.36, 0.96